Computed activation energies (electronic energies, gas phase; relative to separate molecules; from a machine-learned potential, ±0.8 kcal/mol)

**C=C(C)c1ccco1.CNC**

| product | barrier (kcal/mol) | kind |
|---|---|---|
| CN(C)C(C)(C)c1ccco1 | 51 | addition |
| C=C(C)C1(N(C)C)C=CCO1 | 55 | addition |
| CNCCC(C)c1ccco1 | 86 | addition |